Easiest reactions found, calculated (gas phase, electronic energies; reactants and products apart; closed-shell steps only; from a machine-learned potential)

CC(O)(Br)C1=CC1

| product | barrier (kJ/mol) | reaction energy (kJ/mol) |
|---|---|---|
| Br.CC(=O)C1=CC1 | 102 ± 2 | 40 ± 2 |
| CC(=O)C1(Br)CC1 | 152 ± 2 | -153 ± 2 |
| Br.C=C(O)C1=CC1 | 163 ± 2 | 76 ± 2 |
| Br.CC(O)=C1C=C1 | 173 ± 2 | 125 ± 2 |
| OC(CBr)C1=CC1 | 269 ± 2 | 18 ± 2 |
| C=C(Br)C1=CC1.O | 328 ± 2 | 64 ± 2 |

C[C@@H]1OONC[C@H]1S

| product | barrier (kJ/mol) | reaction energy (kJ/mol) |
|---|---|---|
| CC1O[NH+]([O-])CC1S | 79 ± 9 | -38 ± 2 |

CC(C)/C=C/NN

| product | barrier (kJ/mol) | reaction energy (kJ/mol) |
|---|---|---|
| CC(C)C/C=N/N | 250 ± 2 | -37 ± 2 |
| CC(C)C=C=N.N | 329 ± 2 | -13 ± 2 |
| CC(C)=CC=N.N | 364 ± 2 | -57 ± 2 |

O=CCSSCCO

| product | barrier (kJ/mol) | reaction energy (kJ/mol) |
|---|---|---|
| C=S.O=CSCCO | 255 ± 2 | 106 ± 2 |
| O=CC=S.OCCS | 255 ± 2 | 123 ± 2 |
| O/C=C/SSCCO | 280 ± 2 | 25 ± 2 |
| O=CCS.OCC=S | 306 ± 2 | 114 ± 2 |
| C=O.CSSCC=O | 375 ± 9 | 84 ± 2 |

C[C@@H](OCN)[C@](C)(O)Cl

| product | barrier (kJ/mol) | reaction energy (kJ/mol) |
|---|---|---|
| CC(=O)C(C)OCN.Cl | 148 ± 3 | 50 ± 3 |
| C=N.C[C@@H](O)[C@](C)(O)Cl | 255 ± 3 | 78 ± 3 |
| CC(=O)Cl.CCOCN | 399 ± 3 | 54 ± 3 |

CC(C)(O)C(F)C(O)(O)CCl

| product | barrier (kJ/mol) | reaction energy (kJ/mol) |
|---|---|---|
| CC(C)(O)C(F)C(=O)CCl.O | 139 ± 3 | 39 ± 3 |
| CC(C)(O)C(F)/C(O)=C/Cl.O | 303 ± 3 | 65 ± 3 |
| CC(C)(O)/C(F)=C(\O)CCl.O | 314 ± 3 | 91 ± 3 |
| CC(C)=C(F)C(O)(O)CCl.O | 321 ± 3 | 69 ± 3 |
| C.CC(=O)C(F)C(O)(O)CCl | 343 ± 3 | 27 ± 3 |
| CC(C)(O)CF.O=C(O)CCl | 361 ± 3 | 8 ± 3 |
| CC(C)(O)C(F)C(=O)O.CCl | 367 ± 3 | -1 ± 3 |
| CC(C)=O.OC(O)(CF)CCl | 391 ± 3 | 48 ± 3 |

CCC1NN1C.COC1=NC1N

| product | barrier (kJ/mol) | reaction energy (kJ/mol) |
|---|---|---|
| CC[C@@]1([C@H](N)C(=N)OC)NN1C | 175 ± 4 | -204 ± 4 |

C#CC(Cl)C(C)C

| product | barrier (kJ/mol) | reaction energy (kJ/mol) |
|---|---|---|
| C#CC=C(C)C.Cl | 232 ± 2 | 44 ± 2 |
| CC(C)C=C=CCl | 235 ± 2 | -1 ± 2 |
| C=C=CCl.C=CC | 255 ± 2 | 112 ± 2 |
| C#C[C@@H](C)[C@H](C)Cl | 309 ± 2 | -13 ± 2 |

COB(O)C(Cl)=C(C)C

| product | barrier (kJ/mol) | reaction energy (kJ/mol) |
|---|---|---|
| COB(O)C1=C(C)C1.Cl | 288 ± 3 | 207 ± 3 |
| COB1OC1(Cl)C(C)C | 296 ± 3 | 146 ± 3 |
| C=O.CC(C)=C(Cl)BO | 325 ± 3 | 233 ± 3 |
| CC/C(C)=C(/Cl)B(O)O | 375 ± 9 | -53 ± 3 |

C=CN(CC)C(=O)SC

| product | barrier (kJ/mol) | reaction energy (kJ/mol) |
|---|---|---|
| C/C=N/C(=O)SC.C=C | 260 ± 3 | 110 ± 3 |
| C=C/N=C\C.CSC=O | 421 ± 3 | 148 ± 3 |
| C=CN(C=O)CC.C=S | 450 ± 3 | 139 ± 3 |
| CSC(=O)N1CCCC1 | 472 ± 3 | -60 ± 3 |

C=CCSSCCC#N

| product | barrier (kJ/mol) | reaction energy (kJ/mol) |
|---|---|---|
| C=CC=S.N#CCCS | 297 ± 3 | 102 ± 3 |
| N#CCCSSC1CC1 | 309 ± 9 | 24 ± 3 |
| C=CCS.N#CCC=S | 312 ± 3 | 133 ± 3 |
| C=CC(S)SCCC#N | 360 ± 9 | 32 ± 3 |
| C[C@@H]1CSS[C@@H]1CC#N | 383 ± 3 | -65 ± 3 |
| C=CCSSCC=C=N | 385 ± 3 | 112 ± 3 |
| C[C@@H]1CSS[C@H]1CC#N | 386 ± 3 | -72 ± 3 |

C=C(Br)C(Br)NOC1=CC1

| product | barrier (kJ/mol) | reaction energy (kJ/mol) |
|---|---|---|
| C=C(Br)C(=N)Br.O=C1CC1 | 105 ± 3 | -203 ± 3 |
| Br.C=C(Br)/C=N/OC1=CC1 | 144 ± 3 | 31 ± 3 |